Isomers by computed energy, kcal/mol (gas phase, no zero-point energy; best shapes found)

NCC1=NCC=C1  0
NCC1=NC=CC1  2 ± 1
NCC1C=CC=N1  3 ± 1
NCC1=N[C@@H]2C[C@H]12  46 ± 1
C1[C@@H]2C[C@]3(CN3)N12  56 ± 1
NCC1=CC2CN12  56 ± 1

C=C(C)CPOC(=O)C(=C)N  0
C=C(N)C1OCC(C)=CPO1  19 ± 1
C=C(C)CPO/C(O)=C1\CN1  58 ± 1

C[C@@H](SN=O)[C@@H]1CS1  0
C[C@@H](ON=S)[C@@H]1CS1  10 ± 1
C=C(S)C(C)ON=S  13 ± 1
C[C@@H](ON[S-])[C@@H]1C=[S+]1  57 ± 2

N#CCCC(Cl)C=O  0
O=C1CCC2(Cl)CN12  12 ± 1
O=CC1(Cl)CC[C]N1  40 ± 1
ClC12CC=C(N1)OC2  78 ± 1
ClC12CCC(=N1)OC2  79 ± 1

F[C@@]12CC[Si@@H]1C(=S)O2  0
FC12CC[Si]1=C(S)O2  25 ± 1
FC1=[O+]C([S-])=[SiH]CC1  40 ± 2

C=C(COC=O)OC  0
COC1(OC=O)CC1  10 ± 1
O=CCOC1(O)CC1  17 ± 1

C=C1CC[SiH](F)S1  0
FCC1CC[Si-]=[S+]1  60 ± 1
F/C=C1/CC[SiH]1S  66 ± 1
FC[C@@]12CC[Si@@H]1S2  75 ± 1
FCC1=[S+][SiH-]CC1  94 ± 2

CC/C=C1\CCCO1  0
C=C(C)C1CCCO1  3 ± 1
C=CCC1CCCO1  5 ± 1
C1COC(C2CC2)C1  11 ± 1
C=CCC(O)C1CC1  20 ± 1
OCC/C=C/C1CC1  21 ± 1

CC[C@]12CSO[C@H]1O2  0
COC1=C(C)OSC1  3 ± 1
C=C1OSCC1OC  6 ± 1
CO[C@@]12CSO[C@@H]1C2  18 ± 1
COC1(CSO)C=C1  44 ± 1

CC(=O)OC1CCCO1  0
CC(=O)OCCCC=O  4 ± 1
C=CCC(O)OC(C)=O  6 ± 1
C[C@@]1(O)O[C@@H]2CC[C@H]1O2  10 ± 1
C=C(O)OC1CCCO1  25 ± 1